Computed reactions, easiest found (gas phase, no zero-point energy; reactants and products apart; closed-shell steps only)

reaction, barrier, reaction energy (eV)
CC(C)SNO.NC(=O)C(O)=S>>CC(C)SNOC(N)(O)C(O)=S,1.76 ± 0.04,0.15 ± 0.04
CC(C)SNO.NC(=O)C(O)=S>>CC(C)SN(O)C([NH3+])([O-])C(O)=S,1.90 ± 0.04,0.76 ± 0.04
CC(C)SNO.NC(=O)C(O)=S>>CC(C)SN(O)C(=S)C(N)=O.O,2.02 ± 0.04,-0.24 ± 0.04
CC(C)SNO.NC(=O)C(O)=S>>CC(C)SNOC(=S)C(N)=O.O,2.46 ± 0.04,0.08 ± 0.04
C=CB(O)O.O=[O+][O-]>>OB(O)C1COOO1,0.18 ± 0.02,-2.34 ± 0.03
C=CB(O)O.O=[O+][O-]>>C=C(OOO)B(O)O,1.34 ± 0.09,-2.07 ± 0.03
C=CNC(C)=O.O=[N+]([O-])O>>CC(=O)NC(C)O[N+](=O)[O-],0.73 ± 0.03,-0.78 ± 0.03
C=CNC(C)=O.O=[N+]([O-])O>>CC(=O)NC1CON(O)O1,1.30 ± 0.03,-0.42 ± 0.03
C=CNC(C)=O.O=[N+]([O-])O>>C=C=O.C=CN.O=[N+]([O-])O,1.61 ± 0.03,1.75 ± 0.03
C=CNC(C)=O.O=[N+]([O-])O>>C=CNC(C)(O)O[N+](=O)[O-],2.22 ± 0.03,0.30 ± 0.03
C=CS(C)(=O)=O.O=[O+][O-]>>CS(=O)(=O)C1COOO1,0.23 ± 0.03,-2.34 ± 0.03
C=CS(C)(=O)=O.O=[O+][O-]>>C=CS(=O)(=O)COOO,1.43 ± 0.09,-1.79 ± 0.03
C=CCC[C@H](CN)[C@H]1CO1>>C=CCC[C@@H]1CNC[C@H]1O,2.50 ± 0.03,-1.01 ± 0.03
C=CCC[C@H](CN)[C@H]1CO1>>C=CCCC(CN)CC=O,2.69 ± 0.09,-0.90 ± 0.03
C=CCC[C@H](CN)[C@H]1CO1>>C=CCCC(CN)C(C)=O,2.72 ± 0.09,-1.26 ± 0.03
C=CCC[C@H](CN)[C@H]1CO1>>C=CCC/C(=C/CO)CN,2.77 ± 0.03,-0.52 ± 0.03
C=CCC[C@H](CN)[C@H]1CO1>>C1CC[C@@H]([C@H]2CO2)CNC1,2.85 ± 0.03,-0.46 ± 0.03
C=CC=C.C=CCOC>>COCC1CC=CCC1,0.99 ± 0.02,-1.96 ± 0.02
C=CC=C.C=CCOC>>C=CC(C)C/C=C/OC,1.51 ± 0.02,-1.15 ± 0.02
C=CC=C.C=CCOC>>C=CC(C)C/C=C\OC,1.53 ± 0.02,-1.09 ± 0.02
C=CC=C.C=CCOC>>C=CCOCC/C=C\C,2.31 ± 0.09,-1.01 ± 0.02